Easiest reactions found, calculated (electronic energies, gas phase; products apart)

**CNC(C)(C)C(C)C(=O)F**

| product | barrier (eV) | reaction energy (eV) |
|---|---|---|
| C/C=C(\O)F.CN=C(C)C | 1.67 ± 0.03 | 1.65 ± 0.03 |
| C/C=C(/O)F.CN=C(C)C | 1.70 ± 0.03 | 1.66 ± 0.03 |
| C[C@H]1C(C)(C)NC[C@@]1(O)F | 3.56 ± 0.03 | -0.05 ± 0.03 |
| C.C/N=C(\C)C(C)C(=O)F | 3.72 ± 0.09 | 0.54 ± 0.03 |
| CNC(C)(C)C(C)F.[C-]#[O+] | 3.82 ± 0.03 | 0.71 ± 0.03 |